Calculated reactions, lowest barriers found (electronic energies, gas phase; reactants and products apart; closed-shell steps only)

product, reaction energy, barrier (kcal/mol)

Start: CC(=O)C1=NNCC1
CC(=O)C1=CC[NH2+][N-]1	41.6 ± 0.6	61.9 ± 0.6
C/C([O-])=C1/CCN=[NH+]1	19.9 ± 0.6	64.9 ± 0.6
C=C(O)C1=NNCC1	14.2 ± 0.6	69.7 ± 0.6
C/C(O)=C1/CCN=N1	11.8 ± 0.6	92.0 ± 0.6
C/C([O-])=C1/CC=[NH+]N1	58.2 ± 2.1	100.3 ± 0.6

* * *

Start: C[C@H]1[C@@H](N)[C@](F)(C=O)[C@@]1(O)Br
C[C@H](C(=O)Br)[C@@H](N)/C(F)=C\O	-10.4 ± 0.8	24.4 ± 0.8
Br.C[C@@H]1C(=O)[C@@](F)(C=O)[C@@H]1N	11.2 ± 0.8	40.6 ± 0.8
CC[C@@H](N)[C@](F)(C=O)C(=O)Br	-11.7 ± 0.8	80.1 ± 0.8

* * *

Start: C/C(O)=C/C1=CCO1
CC(=O)C=C=CCO	-2.8 ± 0.3	35.4 ± 0.3

* * *

Start: CC(=O)/C(C)=C/S
CC1=C(C)C(S)O1	26.5 ± 0.5	47.4 ± 0.5
CC(=O)C(C)C=S	5.3 ± 0.5	63.3 ± 0.5
C=C([O-])C(C)C=[SH+]	64.4 ± 2.1	81.4 ± 0.5

* * *

Start: C=CC(C=O)(CC)N=C
C#N.C/C=C(/C=O)CC	-7.7 ± 0.6	42.5 ± 0.6
C=N/C(=C\C)CC.[C-]#[O+]	-6.1 ± 0.6	46.2 ± 0.6
C#N.C=C/C(=C\O)CC	4.1 ± 0.6	46.7 ± 0.6
C=C.C=C/C(C=O)=N/C	25.1 ± 0.6	54.1 ± 0.6
C=C.C=C/C(=C/O)N=C	24.9 ± 0.6	57.5 ± 0.6
C#C.CC/C(C=O)=N\C	32.0 ± 0.6	63.5 ± 0.7
C#C.CC/C(C=O)=N/C	36.8 ± 0.6	65.5 ± 0.6
C#C.C=N/C(=C\O)CC	36.9 ± 0.6	70.8 ± 0.7

* * *

Start: CC#C/C=C\N.FP1CC1Cl
CC=C=C[C@H](N)[C@@H]1[C@@H](Cl)P1F	-14.0 ± 0.8	56.2 ± 0.8
CC=C=C[C@H](N)[C@@]1(Cl)CP1F	-15.3 ± 0.8	57.6 ± 0.8
CC=C=C[C@H](N)[C@H]1[C@H](Cl)P1F	-13.2 ± 0.8	59.8 ± 0.8
CC(=C=CCN)[C@H]1[C@@H](Cl)P1F	-12.1 ± 0.8	72.3 ± 0.8

* * *

Start: CCN(C[SiH3])C(C)N
CCN1C[SiH2]NC1C.[H][H]	1.5 ± 0.6	49.2 ± 0.6
CC[NH+](C[SiH2-])C(C)N	41.5 ± 0.6	53.0 ± 0.6
CC=N.CCNC[SiH3]	17.0 ± 0.6	55.9 ± 0.6
C=C.CC(N)NC[SiH3]	21.6 ± 0.6	71.5 ± 0.6

* * *

Start: Cn1cnnc1
CC1N=CN=N1	14.6 ± 0.4	64.2 ± 0.4
Cn1[c-][nH+]nc1	18.9 ± 0.4	68.4 ± 0.4
[C-]#[N+]/N=C\NC	39.1 ± 0.4	86.5 ± 0.4
C#N.CN=C=N	21.5 ± 0.4	94.7 ± 0.5
C1=NNC2CN12	40.1 ± 0.4	127.1 ± 0.5

* * *

Start: CP1C=NC1=C=C(N)F
C/P=C/N=C=C=C(N)F	-0.7 ± 0.6	21.6 ± 0.6
C/P=C\N=C=C=C(N)F	-1.4 ± 0.6	29.4 ± 0.6
C#N.CP=C=C=C(N)F	5.5 ± 0.6	39.2 ± 2.1
CP1C=NC1=C=C=N.F	14.8 ± 0.6	44.8 ± 0.6
CP1C=N/C1=C\C(=N)F	-26.2 ± 0.6	45.7 ± 0.6
CP1#CC(C(=N)F)=NC1	14.1 ± 0.6	73.5 ± 0.7

* * *

Start: C/C(C=O)=C\O.CN(C)C(N)=O
C/C(C=O)=C\OC(N)=O.CNC	4.7 ± 0.8	23.8 ± 0.8
C/C(C=O)=C\OC(=O)N(C)C.N	-1.1 ± 0.8	31.3 ± 0.8
C[C@H](C=O)[C@H](O)NC(=O)N(C)C	-17.2 ± 0.8	57.5 ± 0.8

* * *

Start: CC(=O)COS(=O)(=O)c1ccccc1
CC12COS(=O)(=C3C=CC=CC3O1)O2	64.4 ± 1.1	68.5 ± 1.1

* * *

Start: ON1CC(S)CP1
O[PH]1=NCC(S)C1	-45.4 ± 0.5	44.1 ± 2.1
O.SC1CN=PC1	-25.1 ± 0.5	47.9 ± 0.5
O.SC1C=NPC1	-27.5 ± 0.5	55.5 ± 0.5
O[PH]1=[NH+][CH-]C(S)C1	4.2 ± 0.5	65.2 ± 0.5
ON1CC=CP1.S	21.4 ± 0.5	70.8 ± 0.5
ON1C=CCP1.S	18.4 ± 0.5	75.3 ± 2.1